Isomers by computed energy, kcal/mol (gas phase, no zero-point energy; best shapes found; ±0.7 kcal/mol)

CC(OO)n1cc[nH]c1=O < C[C@@H]1N[C@@H](/C=N\C=O)OO1 < CC(/N=C/C=N\C=O)OO < C[C@@H](OO)N1[C@@H]2OC=N[C@@H]21 < CC(N=C=C/N=C\O)OO
0.0, 34.2, 40.7, 52.1, 56.4